Calculated reaction energies (electronic energies, gas phase; products apart; closed-shell steps only; ±0.7 kcal/mol)

Reactant: CC[C@@H]1C[C@@H](C(C)=O)N=C1N
Product: CC[C@@H]1C[C@@H](C(C)=O)NC1=N
Reaction energy: 3.7 kcal/mol

Reactant: CC[C@@H]1C[C@@H](C(C)=O)N=C1N
Product: C=C.CC(=O)C1CC=C(N)N1
Reaction energy: 40.0 kcal/mol

Reactant: CC[C@@H]1C[C@@H](C(C)=O)N=C1N
Product: CCC1=C(N)NC(C(C)=O)C1
Reaction energy: 12.5 kcal/mol

Reactant: CC[C@@H]1C[C@@H](C(C)=O)N=C1N
Product: CC[C@]12C[C@@H](C(C)=O)N1[C@@H]2N
Reaction energy: 48.3 kcal/mol

Reactant: CC[C@@H]1C[C@@H](C(C)=O)N=C1N
Product: C=C=O.CCC1CCN=C1N
Reaction energy: 31.1 kcal/mol

Reactant: CC[C@@H]1C[C@@H](C(C)=O)N=C1N
Product: CCCCC(N=C=N)C(C)=O
Reaction energy: 21.1 kcal/mol


Reactant: CCN1CCC(C)C(C)(C)O1
Product: CC[N+]1([O-])CCC(C)C1(C)C
Reaction energy: 19.2 kcal/mol

Reactant: CCN1CCC(C)C(C)(C)O1
Product: C/C=N/CCC(C)C(C)(C)O
Reaction energy: -23.6 kcal/mol


Reactant: C[C@@H]1N[C@@H](S)C[C@@H]1CO
Product: C[C@@H]1[NH2+][C@@H]([S-])C[C@@H]1CO
Reaction energy: 18.3 kcal/mol

Reactant: C[C@@H]1N[C@@H](S)C[C@@H]1CO
Product: C[C@H](CO)[C@H](C)NC=S
Reaction energy: -4.5 kcal/mol

Reactant: C[C@@H]1N[C@@H](S)C[C@@H]1CO
Product: C/C=N\C(S)CCCO
Reaction energy: 13.3 kcal/mol


Reactant: CCC(CN)C(C)=C=O
Product: CCC1C[NH2+]C([O-])=C1C
Reaction energy: 1.9 kcal/mol

Reactant: CCC(CN)C(C)=C=O
Product: C=C(CC)C(C)=C=O.N
Reaction energy: 7.9 kcal/mol

Reactant: CCC(CN)C(C)=C=O
Product: C/C=C/CN.CC#CO
Reaction energy: 51.8 kcal/mol

Reactant: CCC(CN)C(C)=C=O
Product: CC1=C(O)CCC1CN
Reaction energy: -13.0 kcal/mol

Reactant: CCC(CN)C(C)=C=O
Product: CCC1(CN)C(C)=C1O
Reaction energy: 35.5 kcal/mol